Calculated reactions (gas phase, electronic energies; reactants and products apart; closed-shell steps only)

reactant: N(=[NH:1])[CH2:2][CH2:3][OH:4]
product: N([NH2:1])=[CH2:2].[CH2:3]=[O:4]
bonds: broken C2–C3, O4–H5; formed N1–H5
barrier: 1.45 ± 0.02 eV
reaction energy: 0.76 ± 0.02 eV

reactant: N=N[CH2:1][CH2:2][OH:3]
product: N=N[CH:1]=[CH2:2].[OH2:3]
bonds: broken C1–H4, C2–O3; formed O3–H4
barrier: 2.80 ± 0.02 eV
reaction energy: 0.44 ± 0.02 eV

reactant: OC[CH2:2]N=[NH:1]
product: OC/[CH:2]=N\[NH2:1]
bonds: broken C2–H3; formed N1–H3
barrier: 2.92 ± 0.02 eV
reaction energy: -0.16 ± 0.02 eV

* * *

reactant: COC([CH:3](C)[CH2:2]C=[CH2:1])=[CH2:4]
product: CO/C(=[CH:3]/C)[CH2:4][CH2:1]C=[CH2:2]
bonds: broken C2–C3; formed C1–C4
barrier: 1.96 ± 0.02 eV
reaction energy: 0.09 ± 0.02 eV

reactant: COC([CH:3](C)C[CH:2]=[CH2:1])=[CH2:4]
product: COC1=[C:3](C)C[CH2:2][CH2:1][CH2:4]1
bonds: broken C3–H5; formed C1–C4, C2–H5
barrier: 3.02 ± 0.02 eV
reaction energy: -0.82 ± 0.02 eV

reactant: C=C[CH2:1]C(C)[C:2](OC)=[CH2:3]
product: C=C[C@@H:1]1[C@@H](C)[C@@:2]1(OC)[CH3:3]
bonds: broken C1–H4; formed C1–C2, C3–H4
barrier: 3.59 ± 0.09 eV
reaction energy: 0.40 ± 0.02 eV

reactant: C=C(O[CH3:3])C(C)C[CH:2]=[CH2:1]
product: C=C1O[CH2:3][CH2:1][CH2:2]CC1C
bonds: broken C3–H4; formed C1–C3, C2–H4
barrier: 4.35 ± 0.02 eV
reaction energy: -0.69 ± 0.02 eV

reactant: C=CCC(C)[C:1](=C)[O:2][CH3:3]
product: C=CCC(C)[CH:1]=C.[O:2]=[CH2:3]
bonds: broken C1–O2, C3–H4; formed C1–H4
barrier: 4.63 ± 0.02 eV
reaction energy: 0.76 ± 0.02 eV

* * *

reactant: O=C1CCC([NH2:1])=[C:2]=C1O
product: O=C1CCC(=[NH:1])[CH:2]=C1O
bonds: broken N1–H3; formed C2–H3
barrier: 1.17 ± 0.03 eV
reaction energy: -1.70 ± 0.03 eV

reactant: NC1=[C:1]=C([OH:2])C(=O)CC1
product: NC1=[CH:1]C(=[O:2])C(=O)CC1
bonds: broken O2–H3; formed C1–H3
barrier: 1.20 ± 0.03 eV
reaction energy: -1.66 ± 0.03 eV

reactant: OC1=[C:2]=C([NH2:1])CC[C:3]1=[O:4]
product: OC1=[C:2]2C(=[NH:1])CC[C:3]12[OH:4]
bonds: broken N1–H5; formed C2–C3, O4–H5
barrier: 2.35 ± 0.03 eV
reaction energy: 1.41 ± 0.03 eV

* * *

reactant: Cl/[CH:2]=C1\N=COC1=[CH2:1].ON1N/[C:4](=[N:3]\O)O1
product: ON1N[C@@:4]2(O1)[C@@H:2](Cl)c1ncoc1[CH2:1][N:3]2O
bonds: formed C1–N3, C2–C4
barrier: 1.29 ± 0.05 eV
reaction energy: -1.56 ± 0.05 eV

reactant: Cl/[CH:2]=C1\N=COC1=[CH2:1].ON1N/C(=N\[OH:3])O1
product: ON1N/C(=N\[O:3][CH:2](Cl)C2=C([CH3:1])OC=N2)O1
bonds: broken O3–H4; formed C1–H4, C2–O3
barrier: 1.32 ± 0.10 eV
reaction energy: -1.30 ± 0.05 eV

* * *

reactant: CC(O)C(C=[CH2:1])=C(N)[NH2:2]
product: CC(O)/C(=C/[CH3:1])C(N)=[NH:2]
bonds: broken N2–H3; formed C1–H3
barrier: 1.18 ± 0.03 eV
reaction energy: -0.27 ± 0.03 eV

reactant: C=CC(=C(N)[NH2:1])[CH:2](C)[OH:3]
product: C=C/C(C(N)=[NH:1])=[CH:2]/C.[OH2:3]
bonds: broken N1–H4, C2–O3; formed O3–H4
barrier: 1.61 ± 0.03 eV
reaction energy: 0.22 ± 0.03 eV

reactant: C=CC(=C([NH2:1])[NH2:2])C(C)O
product: C=C/C(=C(/[NH3+:1])[NH-:2])C(C)O
bonds: broken N2–H3; formed N1–H3
barrier: 2.37 ± 0.03 eV
reaction energy: 1.60 ± 0.03 eV

reactant: C=CC(=C(N)N)[CH:1]([CH3:2])[OH:3]
product: C=CC(=C(N)N)[CH:1]=[O:3].[CH4:2]
bonds: broken C1–C2, O3–H4; formed C2–H4
barrier: 3.46 ± 0.03 eV
reaction energy: -0.02 ± 0.03 eV

* * *

reactant: C[C@@H]1C[C@@:1](C=O)([CH3:2])[S:3]1
product: CC(C[C:1](C=O)=[CH2:2])[SH:3]
bonds: broken C1–S3, C2–H4; formed S3–H4
barrier: 2.21 ± 0.09 eV
reaction energy: 0.15 ± 0.02 eV

reactant: C[C@]1(C=O)C[C@@H:2]([CH3:1])[S:3]1
product: CC(C=O)(C[CH:2]=[CH2:1])[SH:3]
bonds: broken C1–H4, C2–S3; formed S3–H4
barrier: 2.52 ± 0.09 eV
reaction energy: 0.30 ± 0.02 eV

reactant: C[C@@H:1]1[CH2:2][C@:3](C)(C=O)[S:4]1
product: C[C:3](C=O)=[S:4].C[CH:1]=[CH2:2]
bonds: broken C1–S4, C2–C3
barrier: 2.82 ± 0.02 eV
reaction energy: 1.18 ± 0.02 eV

reactant: C[C@]1([CH:2]=[O:3])C[C@@H]([CH3:1])S1
product: C[C@]12C[C@H](S1)[CH2:1][C@H:2]2[OH:3]
bonds: broken C1–H4; formed C1–C2, O3–H4
barrier: 3.64 ± 0.02 eV
reaction energy: 0.08 ± 0.02 eV

* * *

reactant: C1=NN=[C:3]=[CH:4]C1.NC1=C[CH2:1]C[BH:2]1
product: [NH2+]=C1C=[CH:1]C[BH-:2]1[CH:4]1CC=NN=[CH:3]1
bonds: broken C1–H5; formed B2–C4, H5–C3
barrier: -0.08 ± 0.04 eV
reaction energy: -2.62 ± 0.04 eV

* * *

reactant: C[C:3](CCC(=[O:1])[NH:2]O)=[O:4]
product: C[C:3]1([OH:4])CC/C(=[N:2]/O)[O:1]1
bonds: broken N2–H5; formed O1–C3, O4–H5
barrier: 1.89 ± 0.03 eV
reaction energy: 0.31 ± 0.03 eV

reactant: CC(=O)CCC(=[O:1])[NH:2]O
product: CC(=O)CC/C([OH:1])=[N:2]\O
bonds: broken N2–H3; formed O1–H3
barrier: 2.08 ± 0.03 eV
reaction energy: 0.37 ± 0.03 eV

reactant: ON[C:1](CCC([CH3:3])=[O:4])=[O:2]
product: ON[C:1]1([OH:2])CCC(=[CH2:3])[O:4]1
bonds: broken C3–H5; formed C1–O4, O2–H5
barrier: 2.30 ± 0.03 eV
reaction energy: 0.81 ± 0.03 eV

reactant: CC([CH2:1]CC(=O)NO)=[O:2]
product: C/C(=[CH:1]/CC(=O)NO)[OH:2]
bonds: broken C1–H3; formed O2–H3
barrier: 3.39 ± 0.03 eV
reaction energy: 0.40 ± 0.03 eV

reactant: CC(=O)C[CH2:1][C:2](=O)[NH:3]O
product: CC(=O)C[CH3:1].O=[C:2]=[N:3]O
bonds: broken C1–C2, N3–H4; formed C1–H4
barrier: 3.81 ± 0.03 eV
reaction energy: 1.41 ± 0.03 eV

* * *

reactant: O[NH:2]C(CCl)=[O:1]
product: O/[N:2]=C(\CCl)[OH:1]
bonds: broken N2–H3; formed O1–H3
barrier: 2.11 ± 0.02 eV
reaction energy: 0.32 ± 0.02 eV

reactant: ONC([CH2:1]Cl)=[O:2]
product: ON/C(=[CH:1]\Cl)[OH:2]
bonds: broken C1–H3; formed O2–H3
barrier: 2.90 ± 0.02 eV
reaction energy: 1.04 ± 0.02 eV

reactant: ClC[C:1](=[O:2])[NH:3][OH:4]
product: ClC[C:1]1([OH:4])[O:2][NH:3]1
bonds: broken N3–O4; formed C1–O4, O2–N3
barrier: 3.26 ± 0.09 eV
reaction energy: 0.92 ± 0.02 eV

reactant: O=[C:2]([CH2:1]Cl)[NH:3]O
product: Cl[CH3:1].O=[C:2]=[N:3]O
bonds: broken C1–C2, N3–H4; formed C1–H4
barrier: 3.72 ± 0.02 eV
reaction energy: 1.23 ± 0.02 eV

* * *

reactant: ONC([CH2:1][SiH3:3])=[O:2]
product: ONC(=[CH2:1])[O:2][SiH3:3]
bonds: broken C1–Si3; formed O2–Si3
barrier: 1.34 ± 0.02 eV
reaction energy: 0.09 ± 0.02 eV

reactant: O[NH:2]C(C[SiH3])=[O:1]
product: O/[N:2]=C(\C[SiH3])[OH:1]
bonds: broken N2–H3; formed O1–H3
barrier: 1.92 ± 0.02 eV
reaction energy: 0.22 ± 0.02 eV

reactant: ONC([CH2:1][SiH3])=[O:2]
product: ON/C(=[CH:1]/[SiH3])[OH:2]
bonds: broken C1–H3; formed O2–H3
barrier: 2.71 ± 0.02 eV
reaction energy: 0.86 ± 0.02 eV

* * *

reactant: C#CC[CH2:1]C(NO)=[O:2]
product: C#CC/[CH:1]=C(/NO)[OH:2]
bonds: broken C1–H3; formed O2–H3
barrier: 3.21 ± 0.02 eV
reaction energy: 0.98 ± 0.02 eV

reactant: O=C(NO)[CH2:1]C[C:2]#[CH:3]
product: O=C(NO)[CH:1]1C[C:2]1=[CH2:3]
bonds: broken C1–H4; formed C1–C2, C3–H4
barrier: 4.00 ± 0.02 eV
reaction energy: 0.20 ± 0.02 eV

* * *

reactant: ONC([CH2:1]F)=[O:2]
product: ON/C(=[CH:1]\F)[OH:2]
bonds: broken C1–H3; formed O2–H3
barrier: 3.12 ± 0.02 eV
reaction energy: 1.18 ± 0.02 eV